[1,3] hydrogen shift: 10 computed examples (gas phase, electronic energies; closed-shell steps only; machine-learned potential, ±0.03 eV)

(barrier, reaction energy; eV)
CC1=NN(C)C(C)C1=O | C=C1NN(C)C(C)C1=O | 3.54 | 0.81
C/C=N/C1=COCN1 | C=CNC1=COCN1 | 3.05 | 0.31
CC(O)(Br)C/C=C/O | CC(O)(Br)CCC=O | 2.74 | -0.37
O/N=C/C1CC1 | ONC=C1CC1 | 3.32 | 1.04
C[C@@H](O)[Si@@]1(C)N=C1CN | C[C@@H](O)[Si@@]1(C)N/C1=C/N | 3.30 | 0.17
COCC(=O)C(=O)COC=N | COCC(=O)/C(O)=C\OC=N | 3.31 | 0.13
CCC(C)/C=N/CO | CC/C(C)=C\NCO | 3.13 | 0.04
B[C@@H]([C@@H](O)S)N(C)PCCC | [BH2-]=C(C([OH2+])S)N(C)PCCC | 1.95 | 1.81
C=CNN=C=C(N)O | C=CN/N=C/C(N)=O | 0.58 | -2.08
C/C=C/C(C)=N/CNC | CC=C=C(C)NCNC | 2.92 | 0.78